Computed activation energies (gas phase, electronic energies; from a machine-learned potential)

Reactant: CNC(=C/S)/C(C)=C/F
Product: CN/C(C=S)=C(\C)CF
Barrier: 113 ± 3 kJ/mol

Reactant: CNC(=C/S)/C(C)=C/F
Product: CNC1=C(C)[C@H](F)[C@@H]1S
Barrier: 155 ± 3 kJ/mol

Reactant: CNC(=C/S)/C(C)=C/F
Product: CNC1(/C(C)=C/F)CS1
Barrier: 175 ± 3 kJ/mol

Reactant: CNC(=C/S)/C(C)=C/F
Product: CN/C(C=S)=C(/C)CF
Barrier: 194 ± 9 kJ/mol

Reactant: CNC(=C/S)/C(C)=C/F
Product: C/N=C(CS)\C(C)=C\F
Barrier: 239 ± 3 kJ/mol